Calculated reactions (gas phase, no zero-point energy; relative to separate molecules)

reaction, barrier (eV)
CC[C@@H]1O[C@H]1/C(C)=C(/C)OC>>CCC(=O)C/C(C)=C(/C)OC,2.13 ± 0.09
CC[C@@H]1O[C@H]1/C(C)=C(/C)OC>>CC[C@@H]1O[C@H]1C(C)(C)C(C)=O,2.55 ± 0.09
CC[C@@H]1O[C@H]1/C(C)=C(/C)OC>>CCC(C=O)/C(C)=C(/C)OC,2.67 ± 0.09
CC[C@@H]1O[C@H]1/C(C)=C(/C)OC>>CCCC(=O)/C(C)=C(/C)OC,2.89 ± 0.09
C/C(Br)=C/CN.CCOCN=O>>CCO/C=N\O[C@@H](CN)[C@@H](C)Br,1.30 ± 0.04
C/C(Br)=C/CN.CCOCN=O>>CCO/C=N/OC(C)(Br)CCN,1.30 ± 0.04
C[SiH2]C/C(CC=S)=N/O>>C[SiH2]CC1=NOC(S)C1,1.12 ± 0.03
C[SiH2]C/C(CC=S)=N/O>>C[SiH]1C/C(=N/O)C[CH-][SH+]1,2.11 ± 0.03
C[SiH2]C/C(CC=S)=N/O>>C[SiH2]C/C(=N/O)C1CS1,2.36 ± 0.03
C[SiH2]C/C(CC=S)=N/O>>C[SiH2]CC1(N=O)CCS1,2.59 ± 0.03